Easiest computed reactions found for BrCC1CC1, by partner (electronic energies, gas phase; reactants and products apart; from a machine-learned potential)

| partner | products | barrier (kcal/mol) | reaction energy (kcal/mol) |
|---|---|---|---|
| ozone | OOOC(Br)C1CC1 | 25.6 ± 2.1 | -45.7 ± 0.6 |
| hydrogen bromide | CCC(Br)CBr | 40.1 ± 0.4 | -28.6 ± 0.5 |
| hydrogen chloride | Br.ClCC1CC1 | 41.9 ± 0.4 | 2.5 ± 0.5 |
| nitrone | CN(O)CC(Br)C1CC1 | 41.9 ± 0.6 | -21.1 ± 0.6 |
| cyclopentadiene | Br[C@@H](C1CC1)[C@@H]1C=CCC1 | 51.5 ± 0.7 | -21.5 ± 0.7 |